Calculated reaction energies (electronic energies, gas phase; reactants and products apart; closed-shell steps only; from a machine-learned potential)

reaction, reaction energy (kcal/mol)
C=CC=C.CC(=O)CCC(=O)Cl>>C=CCCOC(=C)CCC(=O)Cl,-0.4 ± 0.8
C=CC=C.CC(=O)CCC(=O)Cl>>C=C[C@@H](C)[C@@H](CC(C)=O)C(=O)Cl,-19.0 ± 0.8
C=CC=C.CC(=O)CCC(=O)Cl>>C=C[C@@H](C)[C@@H](CC(=O)Cl)C(C)=O,-20.1 ± 0.8
NOC(=O)/N=C(/Cl)Br>>[O-]C1=NC(Cl)(Br)[NH2+]O1,12.4 ± 0.6
NOC(=O)/N=C(/Cl)Br>>NOC(Cl)(Br)N=C=O,1.6 ± 0.6
NOC(=O)/N=C(/Cl)Br>>N=O.O=C=NC(Cl)Br,32.6 ± 0.6
C#CCCC(=O)Cl>>C=C=COC(=C)Cl,32.3 ± 0.5
C#CCCC(=O)Cl>>O=C1C=C(Cl)CC1,-29.9 ± 0.5
C#CCCC(=O)Cl>>C#CC/C=C(/O)Cl,20.4 ± 0.5
C#CCCC(=O)Cl>>C#CCC(=O)CCl,10.1 ± 0.5
C#CCCC(=O)Cl>>C=C1CC1C(=O)Cl,4.1 ± 0.5
C#CCCC(=O)Cl>>C#CCCCl.[C-]#[O+],11.5 ± 0.5
C#CCCC(=O)Cl>>ClC1CC=C=CO1,35.2 ± 0.5
C#CCCC(=O)Cl>>ClC12CCC1=CO2,49.0 ± 0.5
C#CCCC(=O)Cl>>ClC1=CCC=CO1,-7.5 ± 0.5
CCSCCCl.OC(O)S>>CCSCCO.Cl.O=CS,8.2 ± 0.7
CC1(C2=CCCN2)CC1=O>>C=C[C-]([NH+]=C)C1(C)CC1=O,39.0 ± 0.7
CC1(C2=CCCN2)CC1=O>>CC(C=C=O)C1=CCCN1,-16.5 ± 0.7
C=C(/C=C\CC)OCOC>>CCC1C=C(OCOC)C1,3.1 ± 0.4
C=C(/C=C\CC)OCOC>>C=C/C=C(\CC)OCOC,-5.4 ± 0.4
C=C(/C=C\CC)OCOC>>C#C/C=C\CC.COCO,25.5 ± 0.4
CC1COOSC1=O>>CC(C[O-])C(=O)[S+]=O,4.2 ± 2.1
CC1COOSC1=O>>CC(C=O)C(=O)OS,-55.6 ± 0.6
C=CC=C.O=C(Cl)Cc1ccncc1>>ClC1(Cc2ccncc2)CC=CCO1,-20.6 ± 1.0
C=CC=C.O=C(Cl)Cc1ccncc1>>O=C(Cl)CC1=CC=N[C@@H]2CC=CC[C@H]12,-13.1 ± 1.0
C/C(N)=C\Cl.CS/C(O)=N\N>>CS[C@@](O)(NN)[C@H](Cl)C(C)=N,-12.3 ± 0.8
C/C(N)=C\Cl.CS/C(O)=N\N>>CS[C@@H](O)N(N)[C@@H](Cl)C(C)=N,-8.8 ± 0.8
C/C(SN1CN1)=C(/C)C(=O)O>>C/C(SNC=N)=C(/C)C(=O)O,-43.1 ± 0.8
C#N.O=C(O)CCC(=O)Cl>>N=COC(=O)CCC(=O)Cl,-1.3 ± 0.7
C#N.O=C(O)CCC(=O)Cl>>N=CO/C(Cl)=C\CC(=O)O,13.6 ± 0.7
C#N.O=C(O)CCC(=O)Cl>>N=CO/C(O)=C/CC(=O)Cl,16.3 ± 0.7
C=C(NF)OC.C=C(S)N(C)O>>COC(C)(CC(=S)N(C)O)NF,-45.2 ± 0.8
C=C(NF)OC.C=C(S)N(C)O>>C=C(S)N(C)OC(C)(NF)OC,-24.0 ± 0.8